Isomers by computed energy, kJ/mol (gas phase, electronic energies; best shapes found; from a machine-learned potential, ±2 kJ/mol)

N/C(=C\C=O)C1=CC1  0
C#CC1(N)C=COC1  8
C=C1NC12C=COC2  18
C#C[C@]12COC[C@H]1N2  49

C#CCC(F)N=C=CF  0
C=C1CC(F)N1C#CF  43
FC1=[C-][N+]2=C(C1)CC2F  74